Computed reactions and their energies (electronic energies, gas phase; relative to separate molecules; products apart, ions in contact; closed-shell steps only; ±0.6 kcal/mol)

reaction, reaction energy (kcal/mol)
CCN(CO)C(N)(O)S>>CCN(CO)C([NH3+])(O)[S-],14
CCN(CO)C(N)(O)S>>CC[NH+](CO)C(N)(O)[S-],3
CCN(CO)C(N)(O)S>>CCN(CO)C(N)=S.O,-13
CCN(CO)C(N)(O)S>>CCNCO.NC(=O)S,-5
CCN(CO)C(N)(O)S>>CCN(CO)C(=O)S.N,-13
O=C1OCC=C=C1Cl>>C=CC#CCl.O=C=O,-27
O=C1OCC=C=C1Cl>>C#CC(Cl)=C=O.C=O,26
O=C1OCC=C=C1Cl>>O=C1OC2CC2=C1Cl,0
C=C1COC1F.O/C=C/C1=CC1>>O[C@H]1C=C2C[C@H]2C[C@]12CO[C@@H]2F,-45
C=C1COC1F.O/C=C/C1=CC1>>O[C@H]1C=C2C[C@H]2C[C@]12CO[C@H]2F,-46
C=C1COC1F.O/C=C/C1=CC1>>O[C@H]1C=C2C[C@H]2[C@@]2(CO[C@H]2F)C1,-47
C=C1COC1F.O/C=C/C1=CC1>>O[C@H]1C=C2C[C@H]2[C@]2(CO[C@H]2F)C1,-46
C=C1COC1F.O/C=C/C1=CC1>>C[C@]1([C@@H](C=O)C2=CC2)CO[C@@H]1F,-34
N=c1ccss1.O=C=C=C(O)O>>O=C=C=C([O-])O.[NH2+]=c1ccss1,-10
CSC(C)(F)CF>>C=C(CF)SC.F,17
CSC(C)(F)CF>>CS/C(C)=C/F.F,14
CSC(C)(F)CF>>C=C(F)CF.CS,27
CSC(C)(F)CF>>CC(=S)CF.CF,25
CSC(C)(F)CF>>CSC(C)C(F)F,-6
CSC(C)(F)CF>>CC1(F)CCS1.F,6
CN(C)C(C)(C)NN>>C=C(C)NN.CNC,18
CN(C)C(C)(C)NN>>C.C/C(=N\N)N(C)C,2
CN(C)C(C)(C)NN>>CN=C(C)C.CNN,13
CN(C)C(C)(C)NN>>C.C/C(=N/N)N(C)C,3